Loss of propene: 6 computed examples (gas phase, no zero-point energy; products apart; closed-shell steps only)

barrier, reaction energy in kJ/mol
- C=C(CCC)N(N)C(C)C → C=CC.CCC/C(C)=N/N: 230 ± 3, 46 ± 3
- C/C=C(C)/C(=C/F)C(C)C → C=CC.CCC(C)=C=CF: 287 ± 3, 163 ± 3
- CCCC(=S)C1=CC1 → C=CC.S=CC1=CC1: 293 ± 9, 118 ± 2
- C=CCC(C)CON → C=CC.C=CCON: 256 ± 2, 106 ± 2
- CCCC(O)=C=C=S → C=CC.OC#CC=S: 289 ± 2, 194 ± 2
- CCCC(Br)(C=O)CO → C=CC.O/C=C(/Br)CO: 271 ± 3, 148 ± 3